Loss of fluoride, calculated barrier (electronic energies, gas phase; machine-learned potential, ±2 kJ/mol)

(barrier; kJ/mol)
- [O-]CCC(Cl)CF → ClC1CCOC1.[F-]: 65
- [O-]CCC(Cl)C(F)F → F[C@H]1OCC[C@H]1Cl.[F-]: 111
- [O-]CCC(F)Cl → ClC1CCO1.[F-]: 121
- CC(N)([O-])CCF → C=CC(C)(N)O.[F-]: 177
- CC(N)([O-])COC(F)(F)F → CC1(N)COC(F)(F)O1.[F-]: 219